Isomers, calculated energies in kJ/mol (electronic energies, gas phase; best shapes found; ±2 kJ/mol)

isomer,energy
C/C(CCBr)=N\O,0
C/C(=C\CBr)NO,58
CC(CCBr)N=O,77

isomer,energy
C[C@]1(F)C=CC[C@H]1Cl,0
C=C/C=C/C(C)(F)Cl,58
C[C@@](F)(Cl)[C@H]1C=CC1,98

isomer,energy
C/C=C(C)\N=C\Br,0
CC1=N[C@@H](Br)[C@H]1C,3
C[C@@H]1C=N[C@]1(C)Br,17

isomer,energy
COC(=O)C#CP,0
COC(=O)C1=[PH]=C1,11
COC(O)=C=C=P,89
O=C1OCC1C#[PH2],169

isomer,energy
C[SiH](C)OC1(C)NNOCO1,0
C/C(=N\NOCO)O[SiH](C)C,16
C/C(=N/NOCO)O[SiH](C)C,20
C/C(=[NH+]\NOC[O-])O[SiH](C)C,180

isomer,energy
C=C(CF)C(=N)CC,0
C=C(CF)/C(N)=C/C,13
C=C/C(N)=C(\C)CF,16
CC1CC(CF)=C1N,37
C[C@@H]1C(=N)[C@@]1(C)CF,89
C=C1C[C@@]1(N)[C@@H](C)F,94

isomer,energy
CNC(C)[Si](C)(C)C=N,0
CN[C@@H](C)[Si@]1(C)C[C@@H]1N,87
CN/C(C)=[Si](/C)C(C)N,117
CNC(C)[Si-](C)CC=[NH2+],172

isomer,energy
CNCC/C(C)=C\C=O,0
CN1CCC1(C)CC=O,29
CN1[C@@H]2C[C@@]1(C)C[C@@H]2O,31
C[NH+]1C[CH-]C1(C)CC=O,298

isomer,energy
CN1CNCSC1=O,0
CN(C=O)CNC=S,4
C=NCN(C)C(=O)S,61

isomer,energy
N=CC(=O)C(=O)O,0
N=CC1(O)OC1=O,101
O=c1o[nH]cc1O,115
[O-]c1c[nH+]oc1O,236